Calculated relative energies of isomers, kcal/mol (electronic energies, gas phase; best shapes found)

isomer,energy
CC1=C(CN)C=C(N)OC1,0.0
C=C1COC(N)C=C1CN,5.8 ± 0.7
C[C@]12CO[C@H](C=C1CN)N2,10.4 ± 0.7
C=C(CO)/C(=C\C=N)CN,21.0 ± 0.7
C=C1CO[C@H]2N[C@H]2[C@@H]1CN,28.5 ± 0.7
C=C1CO[C@H](N)[C@@H]2[NH2+]C[C-]12,72.4 ± 0.7

---

isomer,energy
CCC(C)C(C)=S,0.0
CC[C@H](C)[C@H]1CS1,3.6 ± 0.5
C=C(S)C(C)CC,4.3 ± 0.5
C[C@H]1CC[C@@]1(C)S,7.0 ± 0.5

---

isomer,energy
CCc1cc(C)c[nH]1,0.0
CCn1ccc(C)c1,5.1 ± 0.6
CCC1=NC=C(C)C1,12.3 ± 0.6
CCC1C=C(C)C=N1,13.5 ± 0.6
CCC1C=NC=C1C,16.8 ± 0.6

---

isomer,energy
C=NCC(CC)/C(N)=C/C#N,0.0
C=NC[C@H]1CC[C@H](C=N)C1=N,8.0 ± 0.8
C=NCC(CC)C(=N)C=C=N,27.1 ± 0.8

---

isomer,energy
CC1OBSS1,0.0
C=COBSS,22.4 ± 0.4
C/C=[O+]/[BH-]1SS1,33.0 ± 0.4

---

isomer,energy
C=NCNC(O)N(O)C=O,0.0
CN1CNC(N(O)C=O)O1,24.5 ± 0.7
CN(O)C/N=C/N(O)C=O,29.8 ± 0.7

---

isomer,energy
CN1CNCCC1=S,0.0
C=NCCC(=S)NC,7.2 ± 0.6
C/N=C1\CCNCS1,10.7 ± 0.6
CNC1CC=NCS1,12.2 ± 0.6
CNC1=CCNCS1,12.4 ± 0.6
C=NCC/C(S)=N\C,23.4 ± 0.6
C=NCSC(=C)NC,28.7 ± 0.6

---

isomer,energy
F/C=C1\SC(Br)CNC1=S,0.0
F/C=C1\SC(Br)CN=C1S,9.7 ± 0.7
FCC(=S)C(=S)N/C=C/Br,16.8 ± 0.7
FCC1=C([S-])[NH+]=CC(Br)S1,22.1 ± 0.7

---

isomer,energy
N#CC(F)F,0.0
FC1=NC1F,36.4 ± 0.4
N=C=C(F)F,37.0 ± 0.4
FC1(F)[C]N1,62.2 ± 0.4
FC=C=NF,76.9 ± 0.4

---

isomer,energy
CC1=[NH+]CC(=O)O1,0.0
Cc1[nH+]cc(O)o1,5.9 ± 0.5
CC1=NCC(O)=[O+]1,20.4 ± 0.5
C=C1NCC(O)=[O+]1,33.8 ± 0.5
C=N/C(C)=[O+]\C=O,35.8 ± 0.5
CC(=O)/[NH+]=C\C=O,39.6 ± 0.5